Loss of ethylene: 12 computed examples (gas phase, electronic energies; products apart; closed-shell steps only; ±0.7 kcal/mol)

reaction energy in kcal/mol
- C=C=NC(=C)C(C)CC → C=C.C=C=N/C(C)=C\C: 23
- C=C(SCC)C(C)NC → C=C.CNC(C)C(C)=S: 21
- CCC1(N)CCC(C)=CS1 → C=C.CC1=CS[C-]([NH3+])CC1: 91
- CCC1(C#N)OCCCC1=S → C=C.N=C=C1OCCCC1=S: 51
- C=CC(C)(CC)CS → C/C=C(\C)CS.C=C: 24
- C/C=N\C(C)(CC)C(C)C → C=C.CC/N=C(\C)C(C)C: 18
- CCC1CCC/C1=C(\C)F → C=C.CC(F)C1=CCCC1: 27
- C=CC[C@@H]([SiH2]F)[C@@H](C)CC → C=C.C=CCC(CC)[SiH2]F: 26
- CCOC1=C(CC)CCC=N1 → C=C.CCC1CCC=NC1=O: 6
- CCN(C)/N=C/N → C/N=N/CN.C=C: 29
- C#CC(=S)C(O)CC → C#C/C(S)=C\O.C=C: 26
- CCO/N=C\C(C)P → C=C.CC(P)CN=O: 37